Loss of carbon monoxide, calculated (gas phase, electronic energies; products apart; closed-shell steps only)

(reaction energy, barrier; kJ/mol)
NC1(Cl)OCC(=O)OC1=O | NC1(Cl)OCC(=O)O1.[C-]#[O+] | 23 ± 3 | 239 ± 3
N[C@@H]1NCC[C@]1(O)C(=O)Cl | N[C@@H]1NCC[C@]1(O)Cl.[C-]#[O+] | 20 ± 3 | 240 ± 3
CC(CO)COC=O | CC(CO)CO.[C-]#[O+] | 49 ± 1 | 300 ± 1
O=C1C=C(F)C1=S | FC1=CC1=S.[C-]#[O+] | 118 ± 2 | 313 ± 2
C=CCCC(CC=O)CCO | C=CCCC(C)CCO.[C-]#[O+] | 0 ± 2 | 465 ± 9
COC(=O)CC(CC=O)B(O)O | COCC(CC=O)B(O)O.[C-]#[O+] | 131 ± 4 | 489 ± 4